Isomers, calculated energies in kcal/mol (electronic energies, gas phase; best shapes found)

| isomer | energy |
|---|---|
| C=CNCC=O | 0.0 |
| C=C/N=C/CO | 4.7 ± 0.4 |
| C=CN/C=C/O | 10.7 ± 0.4 |
| OCC1CC=N1 | 12.2 ± 0.4 |

| isomer | energy |
|---|---|
| C=C=C1SC2=CPC2(N)C1=O | 0.0 |
| C#CC(=S)C(=O)/C(N)=C\C=P | 10.3 ± 0.8 |
| N[C@]12P[C@H]3C=C=C(S[C@H]31)C2=O | 10.7 ± 0.8 |
| C#CC(=S)C(=O)C1(N)C=CP1 | 16.0 ± 0.8 |
| C#CC(=S)C(=O)[C@]1(N)[C@H]2CP21 | 16.3 ± 0.8 |
| N[C@]12P[C@H]3SC(=C=C[C@H]31)C2=O | 18.1 ± 0.8 |
| C#CC(=S)C(=[OH+])C1(N)C=C[P-]1 | 35.8 ± 2.1 |
| O=C1C([S-])=C=C[NH2+]C12C=CP2 | 41.5 ± 0.8 |

| isomer | energy |
|---|---|
| CC1SCC(=O)/C1=C(\O)Cl | 0.0 |
| CSC(C)C(=C=O)C(=O)Cl | 13.0 ± 0.7 |
| CS/C(C)=C(/C=O)C(=O)Cl | 19.2 ± 0.7 |
| CS[C@H]1CC(=O)[C@H]1C(=O)Cl | 20.0 ± 0.7 |

| isomer | energy |
|---|---|
| CCC(N)(F)CSCCO | 0.0 |
| CCC(F)(CN)SCCO | 8.4 ± 0.7 |
| CCC(F)([S-])C[NH2+]CCO | 19.4 ± 0.7 |

| isomer | energy |
|---|---|
| C[C@](F)(ON)[C@@](C)(N)B(N)F | 0.0 |
| C[C@](N)(BNF)[C@@](C)(F)ON | 103.4 ± 0.8 |
| CC(F)(ON)C(=[NH2+])C[BH2-]NF | 132.4 ± 0.8 |

| isomer | energy |
|---|---|
| CC(S)SC(=O)OC=S | 0.0 |
| CC(S)OC(=S)OC=S | 14.5 ± 0.6 |
| C[C@@H]1S[C@@](O)(OC=S)S1 | 16.6 ± 0.6 |